Easiest reactions found, calculated (electronic energies, gas phase; relative to separate molecules; machine-learned potential)

{
  "reactant": "C=CN(C)C.CC(=O)/C=C\\CO",
  "reactions_kcal_mol": [
    {
      "product": "CC1=C[C@@H](CO)C[C@H](N(C)C)O1",
      "barrier": 13.5,
      "reaction_energy": -27.8,
      "error": 0.9,
      "type": "[4+2] cycloaddition"
    },
    {
      "product": "C=C(/C=C\\CO)OC(C)N(C)C",
      "barrier": 24.2,
      "reaction_energy": -3.9,
      "error": 0.8,
      "type": "addition"
    },
    {
      "product": "C=C(C(/C=C(/C)O)CO)N(C)C",
      "barrier": 48.5,
      "reaction_energy": -15.4,
      "error": 0.8,
      "type": "addition"
    },
    {
      "product": "CC(=O)/C=C(/CO)C(C)N(C)C",
      "barrier": 64.2,
      "reaction_energy": -17.1,
      "error": 0.9,
      "type": "addition"
    }
  ]
}

{
  "reactant": "C=CN(C)C.CC(=O)/C=C\\OC(F)(F)F",
  "reactions_kcal_mol": [
    {
      "product": "C=C(/C=C\\OC(F)(F)F)OCCN(C)C",
      "barrier": 52.0,
      "reaction_energy": 1.7,
      "error": 1.1,
      "type": "addition"
    }
  ]
}

{
  "reactant": "C=CN(C)C.CC(=O)/C=C/NC(C)=O",
  "reactions_kcal_mol": [
    {
      "product": "C=CN(C)CC(/C=C(/C)O)NC(C)=O",
      "barrier": 46.1,
      "reaction_energy": -16.1,
      "error": 1.0,
      "type": "addition"
    }
  ]
}

{
  "reactant": "C=CC(=O)Cc1ccco1.C=CN(C)C",
  "reactions_kcal_mol": [
    {
      "product": "CN(C)C1CCC=C(Cc2ccco2)O1",
      "barrier": 14.4,
      "reaction_energy": -26.7,
      "error": 1.1,
      "type": "[4+2] cycloaddition"
    },
    {
      "product": "C=C/C(=C\\c1ccco1)OC(C)N(C)C",
      "barrier": 26.9,
      "reaction_energy": -10.5,
      "error": 1.1,
      "type": "addition"
    }
  ]
}

{
  "reactant": "C=CN(C)C.CC/C=C/C(C)=O",
  "reactions_kcal_mol": [
    {
      "product": "C/C=C\\C(CCN(C)C)C(C)=O",
      "barrier": 43.6,
      "reaction_energy": -16.1,
      "error": 0.8,
      "type": "addition"
    }
  ]
}

{
  "reactant": "C=CC(=O)CC1CC1.C=CN(C)C",
  "reactions_kcal_mol": [
    {
      "product": "CN(C)C1CCC=C(CC2CC2)O1",
      "barrier": 16.1,
      "reaction_energy": -28.7,
      "error": 0.9,
      "type": "[4+2] cycloaddition"
    }
  ]
}

{
  "reactant": "C=CN(C)C.CC(=O)/C=C\\Br",
  "reactions_kcal_mol": [
    {
      "product": "CC1=C[C@@H](Br)C[C@H](N(C)C)O1",
      "barrier": 15.4,
      "reaction_energy": -35.5,
      "error": 0.8,
      "type": "[4+2] cycloaddition"
    },
    {
      "product": "CC(=C=CBr)OC(C)N(C)C",
      "barrier": 32.0,
      "reaction_energy": 3.4,
      "error": 0.8,
      "type": "addition"
    },
    {
      "product": "CC1=C[C@@H](Br)[C@@H](N(C)C)CO1",
      "barrier": 38.1,
      "reaction_energy": -26.6,
      "error": 0.8,
      "type": "[4+2] cycloaddition"
    }
  ]
}

{
  "reactant": "C=CC(=O)CBr.CC(=O)O",
  "reactions_kcal_mol": [
    {
      "product": "CC(=O)OCCC(=O)CBr",
      "barrier": 26.8,
      "reaction_energy": -14.7,
      "error": 0.7,
      "type": "addition"
    },
    {
      "product": "CC(=O)OC(C)C(=O)CBr",
      "barrier": 36.2,
      "reaction_energy": -16.7,
      "error": 0.7,
      "type": "addition"
    },
    {
      "product": "O=C(O)CC/C=C(\\O)CBr",
      "barrier": 45.0,
      "reaction_energy": -15.1,
      "error": 0.7,
      "type": "addition"
    },
    {
      "product": "C=C=C(CBr)OC(C)(O)O",
      "barrier": 53.4,
      "reaction_energy": 27.3,
      "error": 0.7,
      "type": "addition"
    }
  ]
}

{
  "reactant": "CC(=O)/C=C/N.CC(=O)O",
  "reactions_kcal_mol": [
    {
      "product": "CC(=O)OC(N)/C=C(/C)O",
      "barrier": 6.9,
      "reaction_energy": -5.1,
      "error": 0.7,
      "type": "addition"
    },
    {
      "product": "CC1=C[C@@H](N)O[C@@](C)(O)O1",
      "barrier": 25.4,
      "reaction_energy": 2.1,
      "error": 0.7,
      "type": "[4+2] cycloaddition"
    }
  ]
}

{
  "reactant": "C#CC/C=C/C(C)=O.CC(=O)O",
  "reactions_kcal_mol": [
    {
      "product": "C=C(C/C=C/C(C)=O)OC(C)=O",
      "barrier": 31.7,
      "reaction_energy": -27.2,
      "error": 0.5,
      "type": "addition"
    },
    {
      "product": "CC(=O)/C=C/C/C=C/OC(C)=O",
      "barrier": 35.3,
      "reaction_energy": -26.1,
      "error": 0.5,
      "type": "addition"
    }
  ]
}

{
  "reactant": "CC(=O)/C=C/CO.CC(=O)O",
  "reactions_kcal_mol": [
    {
      "product": "CC(=O)OC(CCO)C(C)=O",
      "barrier": 39.5,
      "reaction_energy": -14.3,
      "error": 0.5,
      "type": "addition"
    },
    {
      "product": "CC(=O)C(/C=C\\O)C(C)(O)O",
      "barrier": 41.7,
      "reaction_energy": -8.2,
      "error": 0.5,
      "type": "addition"
    },
    {
      "product": "CC(=C=CCO)OC(C)(O)O",
      "barrier": 50.3,
      "reaction_energy": 26.0,
      "error": 0.5,
      "type": "addition"
    },
    {
      "product": "CC(=O)[C@@H](/C=C\\O)O[C@@H](C)O",
      "barrier": 54.7,
      "reaction_energy": 6.4,
      "error": 0.4,
      "type": "addition"
    },
    {
      "product": "CC(=O)CC(CO)OC(C)=O",
      "barrier": 54.9,
      "reaction_energy": -16.1,
      "error": 0.4,
      "type": "addition"
    }
  ]
}

{
  "reactant": "CC(=O)/C=C/CCO.CC(=O)O",
  "reactions_kcal_mol": [
    {
      "product": "CC(=O)OC(C)(O)/C=C/CCO",
      "barrier": 12.4,
      "reaction_energy": -5.8,
      "error": 0.5,
      "type": "addition"
    },
    {
      "product": "CC(=O)OC(CCCO)C(C)=O",
      "barrier": 41.0,
      "reaction_energy": -11.8,
      "error": 0.5,
      "type": "addition"
    },
    {
      "product": "CC(=O)C(/C=C/CO)C(C)(O)O",
      "barrier": 45.3,
      "reaction_energy": 0.7,
      "error": 0.5,
      "type": "addition"
    }
  ]
}